Lowest calculated barriers found (electronic energies, gas phase; products apart; closed-shell steps only; from a machine-learned potential)

CC1(C)C[Si](C)(C)C1=O
  CC(C)=C[SiH](C)C.[C-]#[O+]   Ea = 76 ± 1 kcal/mol, ΔE = 5 ± 1 kcal/mol
  C=[Si](C)CC(C)(C)C=O   Ea = 82 ± 2 kcal/mol, ΔE = 26 ± 1 kcal/mol
  C=[Si](C)CC(C)C.[C-]#[O+]   Ea = 83 ± 1 kcal/mol, ΔE = 29 ± 1 kcal/mol
  C=C(C)C(=O)[Si](C)(C)C   Ea = 95 ± 1 kcal/mol, ΔE = -3 ± 1 kcal/mol

---

C[C@]1(S)N[C@@H](CP)[C@@]1(Cl)CCl
  C[C@]1([S-])[NH2+][C@@H](CP)[C@@]1(Cl)CCl   Ea = 28 ± 1 kcal/mol, ΔE = 13 ± 1 kcal/mol
  CC(=S)[C@](Cl)(CCl)[C@@H](N)CP   Ea = 35 ± 1 kcal/mol, ΔE = -6 ± 1 kcal/mol
  C[C@]1(S)N[C@@H](CP)/C1=C\Cl.Cl   Ea = 63 ± 1 kcal/mol, ΔE = 22 ± 1 kcal/mol
  CC(=S)N[C@@H](CP)[C@@H](Cl)CCl   Ea = 69 ± 1 kcal/mol, ΔE = -19 ± 1 kcal/mol

---

Nc1ccnc(O)c1
  Nc1cc[nH]c(=O)c1   Ea = 37 ± 1 kcal/mol, ΔE = 0 ± 1 kcal/mol
  NC1=CC=NC(=O)C1   Ea = 71 ± 1 kcal/mol, ΔE = 21 ± 1 kcal/mol
  N=C1C=CN=C(O)C1   Ea = 78 ± 1 kcal/mol, ΔE = 24 ± 1 kcal/mol
  NC1=C=CN=C(O)C1   Ea = 111 ± 1 kcal/mol, ΔE = 69 ± 1 kcal/mol